Isomers, calculated energies in kcal/mol (gas phase, electronic energies; best shapes found; ±0.6 kcal/mol)

C=C(F)/C(C=O)=C(\C)F < C=C(F)C1=C(F)CC1O < C/C(F)=C1\C(F)=CC1O < CC(F)=C=C(F)/C=C/O < CC(O)(F)C1=C(F)C=C1 < CC(F)C1=C(F)C=C1O
0.0, 16.3, 18.9, 23.3, 48.2, 50.4

FC1CCSC=N1 < N=C1CCSC1F < F[C@]12CCS[C@H]1N2 < C=C[C@]1(F)N[C@@H]1S < FC1(CCS)C=N1
0.0, 3.6, 16.8, 36.5, 38.8